Isomers by computed energy, kcal/mol (electronic energies, gas phase; best shapes found; machine-learned potential, ±0.5 kcal/mol)

FC1CN=CCN1  0.0
FCC1N=CCN1  5.0
C=NCC/N=C\F  17.9
C/N=C\C/N=C\F  19.2
C/N=C\C/N=C/F  20.2
FC1C=N[CH-]C[NH2+]1  54.7

CS/C(C=N)=C(\C)S  0.0
C/C(S)=C1\SCC1N  0.4
CC(=S)[C@H]1SC[C@H]1N  1.7
C/C(S)=C1\S[CH-]C1[NH3+]  65.9